Addition: 10 computed examples (gas phase, no zero-point energy; relative to separate molecules; closed-shell steps only; machine-learned potential)

barrier, reaction energy in eV
N=CCO[C-]1C2O[S+]12.PC1=CCC=C1 | N=C(CO[C-]1C2O[S+]12)C1C=C(P)CC1 | 1.82 ± 0.04 | -1.09 ± 0.04
C/C(N)=C/C=N.C=CC[SiH3] | CC(=N)C(C=N)CCC[SiH3] | 1.99 ± 0.03 | -0.59 ± 0.03
C=C(N)C(O)Br.COc1cn(Br)s[nH]o1 | COc1cn(Br)sn(C[C@@H](N)[C@H](O)Br)o1 | 2.93 ± 0.05 | -0.73 ± 0.05
CO/C=C/CO.C[SiH](C)C | COCC(CO)[Si](C)(C)C | 2.59 ± 0.03 | -1.13 ± 0.03
C=C=C(O)CS.CC(N)(S)Br | C/C(SC(C)(N)Br)=C(/O)CS | 1.82 ± 0.04 | -1.93 ± 0.03
C[C@@H]1NO[C@@H]1S.NC(=O)N=O | C[C@@H]1NO[C@@H]1SO/N=C(/N)O | 1.11 ± 0.09 | -0.51 ± 0.09
C/C(N)=N\[SiH3].O=c1oc(=O)c(=O)os1 | C/C(=N\[SiH3])NC1(O)OC(=O)SOC1=O | 1.57 ± 0.04 | -0.78 ± 0.04
C=CC(=S)C#N.OCn1[nH]occo1 | N#CC(=S)CCOCn1[nH]occo1 | 1.99 ± 0.04 | -0.53 ± 0.04
C=C=C(F)CC.O=C(Cl)/N=C\Cl | C=C=C(F)CCC(Cl)/N=C(\O)Cl | 2.29 ± 0.04 | -0.56 ± 0.04
C#CP1CCC1.CNC#CC=S | C=C(C(=C=NC)C=S)P1CCC1 | 1.31 ± 0.04 | -2.20 ± 0.04